Computed reactions, easiest found (electronic energies, gas phase; reactants and products apart; closed-shell steps only; ±0.6 kcal/mol)

From C=C(Br)/C=C\Br.CC(C)=C(F)Cl

| product | barrier (kcal/mol) | reaction energy (kcal/mol) | kind |
|---|---|---|---|
| CC1(C)CC(Br)=C[C@@H](Br)[C@]1(F)Cl | 29.1 | -51.3 | [4+2] cycloaddition |
| C=C(C)[C@@](F)(Cl)[C@@](C)(Br)/C=C\Br | 39.4 | -20.7 | addition |

From COC1=C2C(C)=[PH]12

| product | barrier (kcal/mol) | reaction energy (kcal/mol) | kind |
|---|---|---|---|
| CO[C]C1=C(C)P1 | 0.4 | -1.2 | ring opening |
| CC#CC(=P)OC | 17.6 | -47.4 |  |
| COC1=C2C(C)P12 | 21.1 | -23.3 | [1,2] hydrogen shift |

From CCC/C(NC)=C(/C)N

| product | barrier (kcal/mol) | reaction energy (kcal/mol) | kind |
|---|---|---|---|
| C=C.C=C(NC)C(C)N | 61.3 | 25.0 | loss of ethylene |
| CCCC(NC)C(C)=N | 63.5 | -4.4 | [1,3] hydrogen shift |
| C=C(NC)C(C)=N.CC | 73.0 | 8.2 | loss of ethane |
| [CH2-]/C([NH3+])=C(/CCC)NC | 73.6 | 66.2 | [1,3] hydrogen shift |
| CCC.CN[C]C(C)=N | 86.2 | 45.4 |  |

From CC(=C=O)C#CCS

| product | barrier (kcal/mol) | reaction energy (kcal/mol) | kind |
|---|---|---|---|
| CC#CC1CS1.[C-]#[O+] | 51.0 | -2.7 | loss of carbon monoxide |
| CC1=C(C2CS2)C1=O | 52.0 | 1.0 |  |
| C=C=C=C(C)C(=O)S | 60.0 | -7.2 | [1,5] shift of a group |
| CC1=C(O)C1=C=CS | 66.2 | 38.3 |  |
| CC#C/C=C\S.[C-]#[O+] | 67.7 | -6.6 | loss of carbon monoxide |
| CC(=C=C=CS)C=O | 73.5 | 0.0 | [1,5] hydrogen shift |
| C=C1C(=O)/C1=C\CS | 77.7 | 22.1 |  |

From C=CC(F)(S)Cl.N#CC=O

| product | barrier (kcal/mol) | reaction energy (kcal/mol) | kind |
|---|---|---|---|
| O=C=C=NCCC(F)(S)Cl | 38.7 | 13.0 | addition |
| F[C@@](S)(Cl)[C@H]1COC=C=N1 | 53.1 | 27.1 | [4+2] cycloaddition |

From CC(=O)[C@@]1(F)N=C[C@@H]1C

| product | barrier (kcal/mol) | reaction energy (kcal/mol) | kind |
|---|---|---|---|
| C/C=C\N=C(\F)C(C)=O | 30.9 | -7.7 | ring opening |
| CC1=CN2[C@](C)(O)[C@]12F | 57.7 | 34.2 |  |
| C=C=O.CC1CN=C1F | 75.7 | 23.4 | loss of ketene |

From CS/C(S)=C/CCC=N

| product | barrier (kcal/mol) | reaction energy (kcal/mol) | kind |
|---|---|---|---|
| C[SH+]/C([S-])=C/CCC=N | 36.8 | 29.5 | [1,3] hydrogen shift |
| CSC(=S)C1CCCN1 | 47.4 | -17.3 |  |
| C=CNC(S)(C=C)SC | 52.2 | 12.9 | [3,3] sigmatropic shift |
| CSC(=S)CCCC=N | 52.5 | -12.3 |  |
| C=CC(=S)SC.CC=N | 62.1 | 11.0 |  |

From CCC(C)(C)C(C)(C)S

| product | barrier (kcal/mol) | reaction energy (kcal/mol) | kind |
|---|---|---|---|
| C=C(C)C(C)(C)CC.S | 61.7 | 17.5 | loss of hydrogen sulfide |
| CC(C)=S.CCC(C)C | 71.5 | 15.2 |  |
| C.CCC(C)(C)C(C)=S | 80.3 | 12.8 | loss of methane |
| CCC(C)(S)C(C)(C)C | 81.0 | -0.3 |  |

From C=CN(CC)C(C)(C=N)CC

| product | barrier (kcal/mol) | reaction energy (kcal/mol) | kind |
|---|---|---|---|
| CC/N=C\CN/C=C(/C)CC | 54.8 | 2.0 | [3,3] sigmatropic shift |
| C/C=C(\C)C=N.C/C=N\CC | 55.7 | 10.3 |  |
| C/C=N/C(C)(C=N)CC.C=C | 61.5 | 14.6 | loss of ethylene |

From C/C=C/C1=CN1.CC(O)ONO

| product | barrier (kcal/mol) | reaction energy (kcal/mol) | kind |
|---|---|---|---|
| C/C=C/C1=CN1.CC=O.ONO | 28.9 | 16.4 | loss of acetaldehyde |
| CC[C@@H](O[C@H](C)ONO)C1=CN1 | 60.5 | -13.7 | addition |

From C=C(F)OC(C)(O)C(N)=O

| product | barrier (kcal/mol) | reaction energy (kcal/mol) | kind |
|---|---|---|---|
| CC(=O)C(N)=O.CC(=O)F | 23.2 | -16.2 |  |
| C=C(O)C(N)=O.CC(=O)F | 31.2 | -8.0 |  |
| C=C(O)F.CC(=O)C(N)=O | 43.9 | 8.8 |  |
| CC(=O)C(=N)O.CC(=O)F | 44.0 | -5.3 |  |
| C=C(F)OC(C)(O)C(=N)O | 50.4 | 15.4 | [1,3] hydrogen shift |

From CCC1(C#CC(O)=S)C=C1

| product | barrier (kcal/mol) | reaction energy (kcal/mol) | kind |
|---|---|---|---|
| CCC1(C#CC(=O)S)C=C1 | 29.3 | -1.1 | [1,3] hydrogen shift |
| CCC1(C2=C=C(O)S2)C=C1 | 51.9 | 51.5 | ring closure (ring of 4) |
| CCC1(/C=C2\SC2=O)C=C1 | 63.0 | -3.7 |  |
| C#CC1(CC)C=C1.O=C=S | 67.3 | -7.6 |  |
| CC1C(=C=C(O)S)C12C=C2 | 75.4 | 40.7 |  |